Calculated reactions, lowest barriers found (gas phase, no zero-point energy; relative to separate molecules; ±0.7 kcal/mol)

From C1=NCCO1.[OH+]=C1[BH-]2OC21
  C1COC(/[O+]=C2/[BH-]3OC32)N1   Ea = 27.0 kcal/mol   ΔE = -10.2 kcal/mol
  O[C@@]1([C@@H]2N=CCO2)BOC1   Ea = 27.3 kcal/mol   ΔE = -36.2 kcal/mol